Lowest calculated barriers found (gas phase, electronic energies; reactants and products apart)

reaction, barrier, reaction energy (kcal/mol)
C/C(O)=C\NS.N=C1SC1F>>C/C(O)=C\NSC(=N)C(F)S  26.5 ± 0.8  -34.3 ± 0.8
C/C(O)=C\NS.N=C1SC1F>>CC(=O)[C@H](NS)N[C@H]1S[C@H]1F  31.5 ± 0.8  -32.7 ± 0.8
C=C1[C@H](F)[C@H](N)[C@@H]1N>>C/C(=C\F)C(N)C=N  44.7 ± 0.6  -8.3 ± 0.6
C=C1[C@H](F)[C@H](N)[C@@H]1N>>C=C1[C@H](C=N)[C@@H]1N.F  56.3 ± 0.6  22.1 ± 0.6
C=C1[C@H](F)[C@H](N)[C@@H]1N>>C[C@]12N[C@H]1[C@@H](N)[C@H]2F  81.3 ± 0.6  6.4 ± 0.6
C=C(SC)/C(C)=C\P>>CS/C(C)=C(\C)C=P  25.6 ± 0.6  -4.1 ± 0.6
C=C(SC)/C(C)=C\P>>CS/C(C)=C(/C)C=P  43.1 ± 2.1  -3.2 ± 0.6
C=C(SC)/C(C)=C\P>>CS[C@H]1C[C@]1(C)C=P  47.8 ± 2.1  7.7 ± 0.6
C=C(SC)/C(C)=C\P>>C=C=C(C)C=P.CS  51.5 ± 0.6  32.6 ± 0.6
C=C(SC)/C(C)=C\P>>C=C=C(C)CP.C=S  53.5 ± 0.6  41.0 ± 0.6
CC(N)(F)N(N)C=S>>CC(=N)N(N)C=S.F  44.7 ± 0.6  11.3 ± 0.6
CC(N)(F)N(N)C=S>>CC(N)(F)N([NH3+])[C-]=S  68.3 ± 0.6  67.0 ± 0.6
CC(N)(F)N(N)C=S>>CC(N)(F)/N=C/SN  70.7 ± 2.1  -5.4 ± 0.6
CC(N)(F)N(N)C=S>>C.N=C(F)N(N)C=S  106.3 ± 0.6  19.6 ± 0.6
CC1=NC2CC2=C(C)C1=O>>C=C1C=[N+]=C(C)C([O-])=C1C  7.2 ± 0.7  -7.6 ± 2.1
CC1=NC2CC2=C(C)C1=O>>CC#N.CC(=C=O)C1=CC1  60.4 ± 0.7  27.1 ± 0.7
C=C=C=C(S)OC=N>>C#N.C=C=CC(=O)S  29.3 ± 0.6  -20.8 ± 0.6
C=C=C=C(S)OC=N>>C=C=C=C=S.NC=O  35.9 ± 0.6  -8.0 ± 0.6
C=C=C=C(S)OC=N>>CC#CC(=S)OC=N  36.4 ± 0.6  -17.5 ± 0.6
C=C=C=C(S)OC=N>>C=C(C#CS)NC=O  37.1 ± 0.6  -28.9 ± 0.6
C=C=C=C(S)OC=N>>C=C=C=C=S.N=CO  43.8 ± 0.6  2.8 ± 0.6